Loss of hydrogen bromide, calculated (gas phase, no zero-point energy; products apart; closed-shell steps only; ±0.6 kcal/mol)

(reaction energy; kcal/mol)
- CCO[C@H](C)[C@](F)(Br)CC → Br.C/C=C(\F)C(C)OCC: 20
- Br/C=N\Cc1ccco1 → Br.[C-]#[N+]Cc1ccco1: 20
- O=P(O)(O)OCCCCBr → Br.C=CCCOP(=O)(O)O: 22
- C=C(Br)CCN(C)O → Br.C#CCCN(C)O: 32
- C[C@@]1(Br)O[C@@H]2C[C@@H]2O1 → Br.C=C1O[C@@H]2C[C@@H]2O1: 18
- C=C(CCBr)ON → Br.C=CC(=C)ON: 19
- CC(C)/C(F)=C(\S)Br → Br.CC(C)C(F)=C=S: 26
- C/C=C(\F)C(C)(O)Br → Br.C=C/C(F)=C(\C)O: 17
- C=NC(=C)C(=C)Br → Br.C#CC(=C)N=C: 32
- O=S(=O)(O)OCCCCBr → Br.C=CCCOS(=O)(=O)O: 21